Calculated reactions and barriers (gas phase, no zero-point energy; reactants and products apart; closed-shell steps only; machine-learned potential)

reactant: COC(Br)=[C:1]=S.C[N:2]1OC1CF
product: CO/C(Br)=[C:1](\[S-])[N+:2]1(C)OC1CF
bonds: formed C1-N2
barrier: 6.5 ± 0.8 kcal/mol
reaction energy: -8.2 ± 0.8 kcal/mol

* * *

reactant: C/C=[CH:5]/[CH:3]([C:2](CC)=[CH2:1])[OH:4]
product: C/C=[CH:5]/[C:2](CC)([CH3:1])[CH:3]=[O:4]
bonds: broken C3-C5, O4-H6; formed C1-H6, C2-C5
barrier: 70.9 ± 0.4 kcal/mol
reaction energy: -10.5 ± 0.4 kcal/mol

reactant: C=C(CC)[CH:1]([OH:2])/[CH:3]=C/C
product: C=C(CC)[CH:1]=[O:2].CC=[CH2:3]
bonds: broken C1-C3, O2-H4; formed C3-H4
barrier: 86.2 ± 0.4 kcal/mol
reaction energy: 11.1 ± 0.4 kcal/mol

reactant: C=[C:1](CC)[CH:2](O)/C=C/[CH3:3]
product: C=[CH:1]CC.O/[CH:2]=C/C=[CH2:3]
bonds: broken C1-C2, C3-H4; formed C1-H4
barrier: 96.1 ± 0.4 kcal/mol
reaction energy: 21.2 ± 0.4 kcal/mol